[1,3] hydrogen shift, calculated barrier (gas phase, electronic energies; closed-shell steps only; from a machine-learned potential)

barrier in kJ/mol
C[C@H]1CN[C@H](S)C1=C=O | C[C@H]1C[NH2+][C@H]([S-])C1=C=O | 119 ± 3
C/C=C1\OC(S)N=C1C | C/C=C1\OC([S-])[NH+]=C1C | 148 ± 3
NC(CC=O)/N=C/O | NC(CC=O)NC=O | 151 ± 2
CC(C)(C)N=C(N)N | CC(C)(C)NC(=N)N | 175 ± 2
C[C@H]1NOC(N)=N[C@@H]1C=N | C[C@H]1NOC(=N)N[C@@H]1C=N | 204 ± 3
CNc1ccc[nH]1 | C[NH2+]c1ccc[n-]1 | 209 ± 2
C=C(NCN)OC | C=C([N-]C[NH3+])OC | 215 ± 2
COC(O)O/C=N/N | COC(O)O/[C-]=N/[NH3+] | 227 ± 2
CCC(=O)C(N)C(C)=O | CCC(=O)/C(N)=C(/C)O | 242 ± 3
ClNC1=CCCCO1 | Cl[N-]C1=CCCC[OH+]1 | 250 ± 2
O=C1C#CCCC(=O)C1 | O=C1C#CCCC(O)=C1 | 253 ± 2
O=C1C#CCCC(=O)C1 | O=C1C=C(O)C#CCC1 | 272 ± 2
NC1=C=NCC1=S | NC1=C=NC=C1S | 278 ± 9
C=NCO/C(C)=N\S | C=NCOC(=C)NS | 279 ± 2
CC(=O)NC(F)(F)F | C=C(O)NC(F)(F)F | 290 ± 2
C/C=N/CN1SCC1N | C=CNCN1SCC1N | 293 ± 3
C=C(CC)C(F)=C=CC | C=C/C=C(/F)C(=C)CC | 296 ± 3
O=C1C/C(=N\O)CN1 | O/N=C1\C=C(O)NC1 | 302 ± 2
NC1COCN1C=O | [NH3+]C1[CH-]OCN1C=O | 305 ± 2
CC(=O)OC/N=C/N | C=C(O)OC/N=C/N | 309 ± 2
CCC(Br)C(=O)OCOC | CC/C(Br)=C(/O)OCOC | 314 ± 3
O=C1C/C(=N\O)CN1 | O=C1CC(NO)=CN1 | 321 ± 2
N=CC(=O)CF | N=C=C(O)CF | 332 ± 2
C#CC(CN)C(=O)CN | C#CC(CN)/C(O)=C/N | 337 ± 3
C[C@H]1CC[C@H](O)C1=O | CC1CCC(O)=C1O | 349 ± 1